[R][SiH2]Cl with ammonia: computed barriers for 9 substituents R (electronic energies, gas phase; relative to separate molecules; lowest routes found)

R = aminomethyl: N.NC[SiH2]Cl → NC[SiH](N)Cl.[H][H]

barrier, kJ/mol
N.O=C[SiH2]Cl → N[SiH](Cl)C=O.[H][H]: 149 ± 1
N.N#CC[SiH2]Cl → N#CC[SiH](N)Cl.[H][H]: 152 ± 2
N.NC[SiH2]Cl → NC[SiH](N)Cl.[H][H]: 152 ± 2
CN(C)[SiH2]Cl.N → CN(C)[SiH](N)Cl.[H][H]: 162 ± 2
N.OCC[SiH2]Cl → N[SiH](Cl)CCO.[H][H]: 166 ± 2
CC(=O)C[SiH2]Cl.N → CC(=O)C[SiH](N)Cl.[H][H]: 168 ± 2
C=C[SiH2]Cl.N → C=C[SiH](N)Cl.[H][H]: 173 ± 2
N.OB(O)[SiH2]Cl → N[SiH](Cl)B(O)O.[H][H]: 182 ± 2
N.[SiH3]Cl → N[SiH2]Cl.[H][H]: 197 ± 1